Calculated reactions, lowest barriers found (electronic energies, gas phase; reactants and products apart; closed-shell steps only; from a machine-learned potential)

{
  "reactant": "Cc1oo[nH]oc1S.NCC=S",
  "reactions_kcal_mol": [
    {
      "product": "CC1(SCCN)OONOC1=S",
      "barrier": 13.0,
      "reaction_energy": -26.4,
      "error": 0.9,
      "type": "addition"
    },
    {
      "product": "C=C1OONO[C@]1(S)[C@H](S)CN",
      "barrier": 20.6,
      "reaction_energy": -20.6,
      "error": 0.9,
      "type": "addition"
    },
    {
      "product": "Cc1oo[nH]oc1SC(S)CN",
      "barrier": 28.8,
      "reaction_energy": -24.5,
      "error": 0.9,
      "type": "addition"
    }
  ]
}

{
  "reactant": "CC1(C)CC(F)C1=C=C=S",
  "reactions_kcal_mol": [
    {
      "product": "C=C(C)CC(F)C#CC=S",
      "barrier": 52.5,
      "reaction_energy": 4.0,
      "error": 0.7
    }
  ]
}

{
  "reactant": "C=CC(O)(C#N)CON",
  "reactions_kcal_mol": [
    {
      "product": "N#CC1(O)CCNOC1",
      "barrier": 59.5,
      "reaction_energy": -17.7,
      "error": 0.6
    },
    {
      "product": "C=CC1(O)CONC1=N",
      "barrier": 64.3,
      "reaction_energy": -5.0,
      "error": 0.6
    },
    {
      "product": "C[C@H]1O[C@@]1(C#N)CON",
      "barrier": 74.2,
      "reaction_energy": 9.0,
      "error": 0.7
    },
    {
      "product": "C=C/C(C#N)=C/ON.O",
      "barrier": 75.3,
      "reaction_energy": 2.0,
      "error": 0.6,
      "type": "loss of water"
    },
    {
      "product": "C=C=C(C#N)CON.O",
      "barrier": 82.3,
      "reaction_energy": 22.6,
      "error": 0.6,
      "type": "loss of water"
    }
  ]
}

{
  "reactant": "N[C@H]1CC[C@@H](F)[SiH2]1",
  "reactions_kcal_mol": [
    {
      "product": "N[C@H]1CCC[Si@H]1F",
      "barrier": 45.6,
      "reaction_energy": -57.4,
      "error": 0.5
    },
    {
      "product": "[NH3+][C@H]1CC[C@@H](F)[SiH-]1",
      "barrier": 54.6,
      "reaction_energy": 45.5,
      "error": 0.5,
      "type": "[1,3] hydrogen shift"
    },
    {
      "product": "F.NC1CC=C[SiH2]1",
      "barrier": 57.6,
      "reaction_energy": 6.2,
      "error": 0.5,
      "type": "loss of hydrogen fluoride"
    },
    {
      "product": "F.NC1CCC=[SiH]1",
      "barrier": 69.9,
      "reaction_energy": 30.4,
      "error": 0.5,
      "type": "loss of hydrogen fluoride"
    },
    {
      "product": "FC1CC=C[SiH2]1.N",
      "barrier": 70.2,
      "reaction_energy": 9.4,
      "error": 0.5,
      "type": "loss of ammonia"
    }
  ]
}

{
  "reactant": "COC1=C(C)NSC(O)C1",
  "reactions_kcal_mol": [
    {
      "product": "C=C(OC)C(C)=N.OC=S",
      "barrier": 50.3,
      "reaction_energy": 11.4,
      "error": 2.1,
      "type": "retro-[4+2] cycloaddition"
    },
    {
      "product": "CO/C(CC=O)=C(\\C)NS",
      "barrier": 69.2,
      "reaction_energy": 11.9,
      "error": 0.7
    },
    {
      "product": "COC1=C(C)NSC=C1.O",
      "barrier": 69.5,
      "reaction_energy": 14.7,
      "error": 0.7,
      "type": "loss of water"
    },
    {
      "product": "CC1(C)NSC(O)CC1=O",
      "barrier": 71.0,
      "reaction_energy": -24.8,
      "error": 0.7,
      "type": "[1,3] shift of a group"
    },
    {
      "product": "CC1=C=CC(O)SN1.CO",
      "barrier": 87.3,
      "reaction_energy": 54.0,
      "error": 0.7,
      "type": "loss of methanol"
    },
    {
      "product": "CO/C(C)=C(\\C)NSC=O",
      "barrier": 88.9,
      "reaction_energy": 5.2,
      "error": 0.7
    }
  ]
}

{
  "reactant": "C=C(C(=N)O)[C@](N)(Cl)[C@H](C)Br",
  "reactions_kcal_mol": [
    {
      "product": "C=C(C(=N)O)C(=N)C(C)Br.Cl",
      "barrier": 20.6,
      "reaction_energy": 15.4,
      "error": 0.8,
      "type": "loss of hydrogen chloride"
    },
    {
      "product": "Br.C=CC(N)(Cl)C(=C)C(=N)O",
      "barrier": 62.7,
      "reaction_energy": 27.7,
      "error": 0.8,
      "type": "loss of hydrogen bromide"
    },
    {
      "product": "C=C(C(=N)O)C([NH3+])(Cl)[C-](C)Br",
      "barrier": 70.6,
      "reaction_energy": 65.9,
      "error": 0.8,
      "type": "[1,3] hydrogen shift"
    },
    {
      "product": "C=C[C@](N)(Cl)[C@H](C)Br.N=C=O",
      "barrier": 79.7,
      "reaction_energy": 3.6,
      "error": 0.8,
      "type": "loss of isocyanic acid"
    }
  ]
}